Computed reactant, transition state and product (gas phase, no zero-point energy; ±0.7 kcal/mol)

C#C[C@@]1(C)C[C@H](N)OCO1 → C=C=C(C)CC(N)OC=O

Reactant (Å):
C -0.41 1.06 2.63
C -0.64 0.49 1.59
C -0.92 -0.19 0.31
C -2.42 -0.19 0.04
C -0.15 0.48 -0.82
C 1.35 0.21 -0.71
N 2.13 0.67 -1.82
O 1.54 -1.19 -0.61
C 0.86 -1.71 0.49
O -0.53 -1.56 0.39
H -0.22 1.56 3.55
H -2.61 -0.73 -0.88
H -2.78 0.83 -0.04
H -2.94 -0.69 0.86
H -0.34 1.55 -0.83
H -0.49 0.05 -1.77
H 1.74 0.69 0.20
H 1.64 0.55 -2.70
H 2.37 1.64 -1.72
H 1.21 -1.22 1.41
H 1.06 -2.78 0.52

Transition state (Å), 45.2 kcal/mol above it:
C 0.20 0.18 2.30
C -0.74 0.59 1.52
C -1.05 -0.07 0.25
C -2.51 -0.26 -0.05
C -0.25 0.53 -0.90
C 1.25 0.46 -0.63
N 2.06 0.78 -1.75
O 1.64 -0.89 -0.22
C 0.77 -1.59 0.54
O -0.50 -1.51 0.32
H 0.67 0.58 3.18
H -2.63 -0.88 -0.94
H -2.97 0.71 -0.22
H -3.00 -0.74 0.79
H -0.52 1.57 -1.05
H -0.48 -0.03 -1.81
H 1.50 1.10 0.21
H 1.58 0.75 -2.63
H 2.57 1.64 -1.65
H 0.73 -0.85 1.93
H 1.14 -2.54 0.87

Product (Å), at -13.7 kcal/mol:
C 0.22 0.69 2.83
C -0.42 0.58 1.69
C -1.06 0.47 0.56
C -2.56 0.45 0.49
C -0.34 0.37 -0.77
C 1.16 0.13 -0.68
N 1.88 0.19 -1.92
O 1.43 -1.14 -0.03
C 1.14 -2.25 -0.70
O 0.63 -2.32 -1.79
H 0.49 1.65 3.24
H -2.91 -0.48 0.04
H -2.92 1.27 -0.15
H -3.00 0.56 1.47
H -0.49 1.30 -1.32
H -0.80 -0.42 -1.37
H 1.60 0.84 0.00
H 1.36 -0.22 -2.68
H 2.13 1.14 -2.15
H 0.50 -0.19 3.40
H 1.43 -3.12 -0.10

Bond lengths, start to saddle to product (Å; atoms in order): C3–O10 1.43, 1.54, 4.01; C9–H20 1.10, 1.58, 4.63; C1–H20 3.06, 1.21, 1.08